Isomers by computed energy, kJ/mol (gas phase, no zero-point energy; best shapes found)

isomer,energy
N=CCON=O,0
C/C=N/[N+](=O)[O-],38 ± 2
C=CN[N+](=O)[O-],50 ± 2
C=C/N=[N+](\[O-])O,76 ± 2
ON1NC=CO1,103 ± 2

---

isomer,energy
CB1C=C1F,0
CC1=C(F)B1,28 ± 1
CBC#CF,90 ± 1

---

isomer,energy
CC1CCCNC1,0
NCC1CCCC1,7 ± 2
C[C@@H]1CN[C@@H](C)C1,13 ± 2
C=CCC(C)CN,72 ± 2

---

isomer,energy
C=C(N=C=NC)S/C(C)=C/Br,0
C/C(=C\Br)S/C(C)=N/C1=NC1,78 ± 3
C=C(/N=C1/CN1)S/C(C)=C/Br,107 ± 3